Partners for CC(C)C(C)Br: lowest calculated barriers found (gas phase, electronic energies; reactants and products apart; closed-shell steps only; ±0.7 kcal/mol)

| partner | products | barrier (kcal/mol) | reaction energy (kcal/mol) |
|---|---|---|---|
| nitrone | CC(C)C(C)ON(C)CBr | 35 | -17 |
| formonitrile oxide | CC(C)C(C)O/N=C\Br | 47 | -25 |
| 1-methoxybutadiene | C/C=C\[C@@H](C[C@H](Br)C(C)C)OC | 56 | -18 |
| N,N-dimethylvinylamine | CC(C)[C@@](C)(Br)[C@H](C)N(C)C | 62 | -15 |
| hydrogen bromide | Br.CC(C)=C(C)Br.[H][H] | 69 | 36 |